Addition: 25 computed examples (gas phase, electronic energies; relative to separate molecules; closed-shell steps only; machine-learned potential)

barrier, reaction energy in kJ/mol
O=CC(=O)Cl.O=CC1CCC1 → O=C(Cl)C(O)OC=C1CCC1: 114 ± 3, -26 ± 3
CBC.N#C/C=C\S → CB(C)N=C=CCS: 157 ± 2, -126 ± 2
N#C/C=C/C1CC1.NO → N=C=CC(NO)C1CC1: 200 ± 3, +30 ± 3
C#N.CC/C=C\C#N → [C-]#[N+]C(=N)/C=C\CC: 244 ± 2, +50 ± 2
C=CO.CS/C=C/C#N → CSCC(C#N)CC=O: 127 ± 3, -120 ± 3
N#C/C=C\O.S → N=C=CC(O)S: 220 ± 2, +51 ± 2
CO.N#C/C=C/C(N)=O → N#CC(/C=C(/N)O)CO: 230 ± 3, -8 ± 3
CC(=O)O.N#C/C=C/O → C=C(O)OC(O)CC#N: 196 ± 3, +50 ± 3
C=P.N#C/C=C\N → NC=C=C=NCP: 183 ± 2, +88 ± 2
CO.N#C/C=C\C1CCC1 → COC(CC#N)C1CCC1: 186 ± 3, -67 ± 3
C#N.N#C/C=C/c1ccco1 → N#CN=C=CCc1ccco1: 332 ± 3, +66 ± 3
N#C/C=C\C(F)F.O → N#CCC(O)C(F)F: 214 ± 2, -66 ± 2
N#C/C=C/CF.NN → N=C(/C=C/CF)NN: 205 ± 2, -68 ± 2
C#N.N#C/C=C/CO → N#CC(C=N)/C=C\O: 158 ± 2, -40 ± 2
N#C/C=C\CCO.[SiH4] → N=C=CC([SiH3])CCO: 257 ± 2, -3 ± 2
C=CC(=C)OC.N#C/C=C/S → C=C(CCC(C#N)C=S)OC: 106 ± 3, -83 ± 3
COC/C=C/C#N.Oc1ccccc1 → COC/C=C/C=N/C1C=CC=CC1=O: 237 ± 4, +84 ± 4
N#C/C=C\F.OO → N=C=CC(F)OO: 216 ± 2, -8 ± 2
C=CC=C.N#C/C=C/CO → C=C[C@H](C)[C@@H](C#N)/C=C\O: 137 ± 3, -104 ± 3
Cl.N#C/C=C/C1CCC1 → N#CCC(Cl)C1CCC1: 166 ± 3, -74 ± 3
Br.N#C/C=C\c1ccco1 → N#C/C=C\C1(Br)CC=CO1: 139 ± 3, +14 ± 3
CS(=O)/C=C\C#N.O → CS(=O)/C=C\C(=N)O: 231 ± 2, -44 ± 2
N#C/C=C\CCO.[SiH4] → OCC/C=C\C=N\[SiH3]: 232 ± 2, -81 ± 2
N#C/C=C\c1ccco1.O=CO → N=C=CC(C(=O)O)c1ccco1: 324 ± 4, +23 ± 4
C1=CCC=C1.N#C/C=C\[SiH3] → [SiH3]C=C=C=NC1CC=CC1: 212 ± 3, +88 ± 3